Calculated reactions, lowest barriers found (electronic energies, gas phase; ±0.6 kcal/mol)

**C[C@@H]1C[C@@]1(O)C(N)=O**
→ C[C@@H]1C[C@@]1(O)C(=N)O: barrier 47 kcal/mol; ΔE +13 kcal/mol
→ C[C@@H]1C[C@]12O[C@]2(N)O: barrier 49 kcal/mol; ΔE +41 kcal/mol
→ C=CC/C(O)=C(\N)O: barrier 61 kcal/mol; ΔE +21 kcal/mol

---

**CO[C@@H]1[C@H](C)P1C(N)=O**
→ CO/C=C(C)/P=C(/N)O: barrier 39 kcal/mol; ΔE +15 kcal/mol
→ CO[C@@H]1[C@H](C)P1C(=N)O: barrier 46 kcal/mol; ΔE +13 kcal/mol
→ C=CC(OC)/P=C(/N)O: barrier 46 kcal/mol; ΔE +20 kcal/mol
→ C=CC(OC)PC(N)=O: barrier 59 kcal/mol; ΔE +9 kcal/mol